Computed reactions and their energies (gas phase, electronic energies; reactants and products apart; closed-shell steps only; ±2 kJ/mol)

reactant: OC(=S)Br.[SiH3][SiH]1C=C1
product: C=C[SiH]([SiH3])OC(=S)Br
reaction energy: -280 kJ/mol

reactant: OC(=S)Br.[SiH3][SiH]1C=C1
product: O=C(Br)S[C@@H]1C[Si@H]1[SiH3]
reaction energy: -181 kJ/mol

reactant: OC(=S)Br.[SiH3][SiH]1C=C1
product: O[C@@]1(Br)C=C[Si@H]([SiH3])S1
reaction energy: -289 kJ/mol

reactant: C=C[C@@H](F)[C@](N)(CC)C[SiH2]N
product: C[C@@H]1CC[C@](N)(C[SiH2]N)[C@@H]1F
reaction energy: -81 kJ/mol

reactant: C=C[C@@H](F)[C@](N)(CC)C[SiH2]N
product: C=C=CF.CCC(N)C[SiH2]N
reaction energy: 178 kJ/mol